Computed reactions, easiest found (gas phase, electronic energies; reactants and products apart; closed-shell steps only)

**NCC(O)(F)CO**

| product | reaction energy (eV) | barrier (eV) |
|---|---|---|
| F.NCC1(O)CO1 | 1.31 ± 0.02 | 1.77 ± 0.02 |
| F.NCC(=O)CO | 0.55 ± 0.02 | 2.06 ± 0.02 |
| F.N/C=C(\O)CO | 0.87 ± 0.02 | 2.38 ± 0.02 |
| F.NC/C(O)=C\O | 1.06 ± 0.02 | 2.74 ± 0.02 |
| F.N/C=C(/O)CO | 1.09 ± 0.02 | 2.77 ± 0.02 |
| N/C=C(\F)CO.O | 1.06 ± 0.02 | 3.55 ± 0.02 |
| CN.O=C(F)CO | 0.60 ± 0.02 | 4.02 ± 0.02 |
| NCC(O)(F)C=O.[H][H] | 1.33 ± 0.02 | 4.12 ± 0.02 |
| CO.NCC(=O)F | 0.57 ± 0.02 | 4.28 ± 0.02 |


**CC(C)CCC(=O)O**

| product | reaction energy (eV) | barrier (eV) |
|---|---|---|
| CCC(C)C.O=C=O | -0.19 ± 0.01 | 3.33 ± 0.01 |
| CC(C)CC=C(O)O | 1.12 ± 0.01 | 3.39 ± 0.01 |
| CC(C)CC=C=O.O | 1.63 ± 0.01 | 3.41 ± 0.01 |
| CC(C)CCO.[C-]#[O+] | 1.21 ± 0.01 | 4.84 ± 0.02 |


**C[C@@H](O)[C@](C)(F)CCNN**

| product | reaction energy (eV) | barrier (eV) |
|---|---|---|
| C/C(=C/CNN)C(C)O.F | 0.82 ± 0.03 | 2.42 ± 0.03 |
| C/C(=C\CNN)C(C)O.F | 0.73 ± 0.03 | 2.60 ± 0.03 |
| C/C(O)=C(/C)CCNN.F | 0.66 ± 0.03 | 2.75 ± 0.03 |
| C=C[C@@](C)(F)[C@@H](C)O.NN | 0.89 ± 0.03 | 3.12 ± 0.03 |
| C[C@@H](O)[C@](C)(F)CC=N.N | -0.50 ± 0.03 | 3.44 ± 0.03 |


**OCSC#CS**

| product | reaction energy (eV) | barrier (eV) |
|---|---|---|
| C=O.S=C=CS | 0.36 ± 0.02 | 1.41 ± 0.02 |
| OCSC1=CS1 | 0.57 ± 0.02 | 1.79 ± 0.02 |
| OCC(S)=C=S | -0.56 ± 0.02 | 1.98 ± 0.02 |
| C=O.SC#CS | 1.00 ± 0.02 | 2.13 ± 0.02 |


**CC1OC1=C=S**

| product | reaction energy (eV) | barrier (eV) |
|---|---|---|
| C/C=C(/[O-])C#[S+] | -0.09 ± 0.09 | 1.08 ± 0.09 |
| C=CC(O)=C=S | -1.01 ± 0.02 | 2.32 ± 0.02 |
| C=COC#CS | 0.27 ± 0.02 | 2.37 ± 0.02 |


**CC(N)/N=C1\CO1**

| product | reaction energy (eV) | barrier (eV) |
|---|---|---|
| CC(=O)/N=C(\C)N | -2.27 ± 0.02 | 1.44 ± 0.02 |


**CCSCO.CN(C=S)SS**

| product | reaction energy (eV) | barrier (eV) |
|---|---|---|
| CCSCOC(S)N(C)SS | -0.17 ± 0.03 | 1.50 ± 0.03 |


**CNCC(C)=N**

| product | reaction energy (eV) | barrier (eV) |
|---|---|---|
| C=C(C)N.C=N | 0.80 ± 0.02 | 2.55 ± 0.02 |
| CN1CC1(C)N | 0.66 ± 0.02 | 2.57 ± 0.09 |
| CN/C=C(\C)N | 0.18 ± 0.02 | 2.86 ± 0.02 |
| C=C(N)CNC | 0.12 ± 0.02 | 3.90 ± 0.02 |
| CC1(N)CNC1 | 0.40 ± 0.02 | 4.17 ± 0.02 |
| C.CNCC#N | 0.23 ± 0.02 | 4.36 ± 0.02 |